Partners for Fc1ccc(CN=C=S)cc1: lowest calculated barriers found (electronic energies, gas phase; relative to separate molecules; ±4 kJ/mol)

| partner | products | barrier (kJ/mol) | reaction energy (kJ/mol) |
|---|---|---|---|
| ozone | FC1=C[C@H]2OOO[C@@]2(CN=C=S)C=C1 | 49 | -102 |
| phosphaethene | F[C@@]12C=C[C@@](CN=C=S)(C=C1)CP2 | 81 | -26 |
| hydrogen chloride | Fc1ccc(CNC(=S)Cl)cc1 | 101 | -39 |
| hydrazoic acid | Fc1ccc(C/N=c2\[nH]nns2)cc1 | 107 | -47 |
| imidazole | Fc1ccc(CN2C(=S)[C@H]3C=N[C@@H]2N3)cc1 | 131 | +36 |
| silane | Fc1ccc(CN([SiH3])C=S)cc1 | 149 | -134 |
| hydrogen fluoride | F/C(S)=N\Cc1ccc(F)cc1 | 160 | +19 |
| methyl vinyl ether | COC(C)C(=S)/N=C/c1ccc(F)cc1 | 160 | -62 |
| methylborane | CBC1C=C(CN=C=S)CC=C1F | 164 | -14 |
| phosphine | Fc1ccc(CN(P)[C]S)cc1 | 205 | +95 |